Isomers by computed energy, kcal/mol (gas phase, no zero-point energy; best shapes found; ±0.6 kcal/mol)

| isomer | energy |
|---|---|
| C[C@@]12CC[C@@H](CN1)O2 | 0 |
| CC(=O)CC/C=C\N | 3 |
| CC(=O)CC/C=C/N | 6 |
| C=C1CCC(CN)O1 | 10 |
| C[C@@]12CC[C@@H](O1)[C@H]2N | 21 |
| C#CCCC(O)CN | 37 |
| CC1=[O+][C-](CN)CC1 | 57 |
| C1C[C@@H]2CNC[C@@H]1O2 | 83 |

| isomer | energy |
|---|---|
| C/C=N/C(N)=O | 0 |
| C/C=C(/N)N=O | 66 |
| C[C@@H]1N2O[C@]12N | 89 |